Calculated reactions (electronic energies, gas phase; products apart; machine-learned potential, ±0.03 eV)

reactant: C[SiH2]C[Si@@H](C=[C:2]=[CH2:1])[C@@H](F)[SH:3]
product: C[SiH2]C[Si@H]1C=[C:2]([CH3:1])[S:3][C@@H]1F
bonds: broken S3-H4; formed C1-H4, C2-S3
barrier: 2.03 eV
reaction energy: -1.37 eV

reactant: C=C=C[Si@H](C[SiH2]C)[C@@H:1]([F:2])[SH:3]
product: C=C=C[SiH](C[SiH2]C)[CH:1]=[S:3].[FH:2]
bonds: broken C1-F2, S3-H4; formed F2-H4
barrier: 2.04 eV
reaction energy: 0.50 eV

reactant: C[SiH2]C[Si@@H](C=[C:2]=[CH2:1])[C@@H](F)[SH:3]
product: C[SiH2]C[Si@H]1C=[CH:2][CH2:1][S:3][C@@H]1F
bonds: broken S3-H4; formed C1-S3, C2-H4
barrier: 3.07 eV
reaction energy: -1.13 eV

reactant: F[C@@H](S)[Si@@H](C[SiH2][CH3:4])[CH:3]=[C:2]=[CH2:1]
product: F[C@@H](S)[Si@H]1C[SiH2][CH2:4][C@H:2]2[CH2:1][C@@H:3]12
bonds: broken C4-H5; formed C1-C3, C2-C4, C2-H5
barrier: 3.27 eV
reaction energy: -0.73 eV